Calculated reactions (gas phase, no zero-point energy; ±2 kcal/mol)

FC[C:1]1(C(F)=[S:2])C[CH2:3]1 → FC[C:1]1=C(F)[S:2][CH2:3]C1 ([1,3] shift of a group): broken C1–C3; formed S2–C3; Ea = 50.7 kcal/mol

FC[C:1]1(C(F)=[S:2])[CH2:3][CH2:4]1 → FC/[C:1](=C(\F)[SH:2])[CH:3]=[CH2:4] (rearrangement): broken C1–C4, C3–H5; formed S2–H5; Ea = 54.3 kcal/mol

FC[C:1]1([C:2](=S)[F:3])C[CH2:4]1 → FC[C:1](C[CH2:4][F:3])=[C:2]=S (rearrangement): broken C1–C4, C2–F3; formed F3–C4; Ea = 63.3 kcal/mol

FC(=S)[C:2]1([CH2:1]F)C[CH2:3]1 → FC(=S)/[C:2](C[CH3:3])=[CH:1]\F (rearrangement): broken C1–H4, C2–C3; formed C3–H4; Ea = 65.8 kcal/mol